Computed reactions, easiest found (gas phase, no zero-point energy; products apart; closed-shell steps only)

**C[C@H]1C(=O)N[C@@H]1F**

| product | barrier (eV) | reaction energy (eV) | kind |
|---|---|---|---|
| CC=C=O.N=CF | 2.36 ± 0.02 | +1.48 ± 0.02 | retro-[2+2] cycloaddition |
| C/C=C/F.N=C=O | 2.39 ± 0.02 | +0.69 ± 0.02 | retro-[2+2] cycloaddition |
| CC(C=N)C(=O)F | 2.60 ± 0.02 | -0.04 ± 0.02 |  |
| CC1C=NC1=O.F | 2.66 ± 0.02 | +1.25 ± 0.02 | loss of hydrogen fluoride |
| CC1=CNC1=O.F | 2.68 ± 0.02 | +1.39 ± 0.02 | loss of hydrogen fluoride |
| C[C@H]1C(O)=N[C@@H]1F | 2.81 ± 0.02 | +0.73 ± 0.02 | [1,3] hydrogen shift |
| CCC(F)N=C=O | 4.54 ± 0.02 | -0.26 ± 0.02 |  |
| CCC(=O)/N=C\F | 5.20 ± 0.02 | +0.18 ± 0.02 |  |

**CC(=O)C(C)(C#N)CCl**

| product | barrier (eV) | reaction energy (eV) | kind |
|---|---|---|---|
| C=C(O)C(C)(C#N)CCl | 3.15 ± 0.03 | +0.49 ± 0.03 | [1,3] hydrogen shift |
| C=C=O.CC(=C=N)CCl | 3.17 ± 0.03 | +2.23 ± 0.03 | loss of ketene |
| C=C(C#N)CCl.CC=O | 3.41 ± 0.03 | +1.26 ± 0.03 | loss of acetaldehyde |
| C[C@]1(O)[C@@H](Cl)[C@]1(C)C#N | 3.66 ± 0.09 | +0.84 ± 0.03 |  |
| C#N.CC(=O)/C(C)=C/Cl | 4.02 ± 0.09 | +1.04 ± 0.03 | loss of hydrogen cyanide |
| CC(=O)[C@]1(C)C(=N)[C@@H]1Cl | 4.82 ± 0.03 | +1.77 ± 0.03 |  |

**CC/C(O)=N/C(C)=O**

| product | barrier (eV) | reaction energy (eV) | kind |
|---|---|---|---|
| CCC(=O)/N=C(/C)O | 0.13 ± 0.02 | -0.03 ± 0.02 | [1,5] hydrogen shift |
| C/C(O)=N/C1(O)CC1 | 2.58 ± 0.02 | +1.42 ± 0.02 |  |
| C=C(O)NC(=O)CC | 2.79 ± 0.02 | +0.38 ± 0.02 |  |
| C=C(O)/N=C(\O)CC | 3.12 ± 0.02 | +0.91 ± 0.02 | [1,3] hydrogen shift |

**C=C/C(=N/C)C(=C)/C(Cl)=C/C**

| product | barrier (eV) | reaction energy (eV) | kind |
|---|---|---|---|
| C=C/C(N=C)=C(C)\C(Cl)=C\C | 1.72 ± 0.03 | +0.09 ± 0.03 | [1,5] hydrogen shift |
| C=C[C@]1(N=C)C(=C)[C@H](Cl)[C@H]1C | 2.54 ± 0.04 | +0.51 ± 0.03 |  |
| C=N/C(=C\C)C(=C)/C(Cl)=C/C | 3.03 ± 0.03 | +0.12 ± 0.03 | [1,5] hydrogen shift |
| C=C/C(Cl)=C1/CCC/C1=N/C | 3.65 ± 0.09 | -0.56 ± 0.03 |  |